Addition, calculated (gas phase, electronic energies; relative to separate molecules; closed-shell steps only; from a machine-learned potential, ±3 kJ/mol)

(reaction energy, barrier; kJ/mol)
- C/N=c1/sonc1S.CC1=CC(N)C1 → C=N[C@@]1([C@]2(C)C[C@@H](N)C2)SON=C1S: -93, 158
- O=CC1NCS1.O[SiH2]C(O)O → OC(O)[SiH2]O[C@@H](O)[C@H]1NCS1: -50, 163
- C#CON=C=O.O=NC1BO1 → C#CON(C#[O+])[BH-]1OC1N=O: -23, -11
- NCB(O)C=O.On1o[nH]snc(F)c1=S → NCB(C=O)OC1(F)NSNON(O)C1=S: -14, 227
- C/C(N)=C\CF.CCC[SiH3] → C[C@@H](N)[C@@H](CF)CCC[SiH3]: -63, 422
- C/C(F)=C/N.N=C[C@@H]1C[C@H]1F → C[C@H](F)[C@@H](N)N/C=C1\C[C@H]1F: -24, 197